Easiest reactions found, calculated (electronic energies, gas phase; closed-shell steps only; from a machine-learned potential, ±0.03 eV)

**C[C@@H](CON)[C@@H]1NCNN1**

| product | barrier (eV) | reaction energy (eV) | kind |
|---|---|---|---|
| CC(/C=N/NCN)CON | 2.97 | +0.12 |  |
| C=NN[C@@H](N)[C@@H](C)CON | 3.00 | +0.19 |  |
| CC(/C=N\CNN)CON | 3.01 | +0.51 |  |
| C[C-](CON)C1NNC[NH2+]1 | 3.05 | +2.80 | [1,3] hydrogen shift |